Easiest reactions found, calculated (electronic energies, gas phase; reactants and products apart)

**C/C=C(\N)CC(=O)S**

| product | barrier (kcal/mol) | reaction energy (kcal/mol) |
|---|---|---|
| CCC(=N)CC(O)=S | 20 ± 1 | 0 ± 1 |
| C/C=C(\N)CC(O)=S | 32 ± 1 | +3 ± 1 |
| C/C=C1/CC(=O)N1.S | 55 ± 1 | +19 ± 1 |
| C[C@H]1C(=N)C[C@]1(O)S | 61 ± 1 | +20 ± 1 |

**C=C1NS1.CC1=CNC1=O**

| product | barrier (kcal/mol) | reaction energy (kcal/mol) |
|---|---|---|
| C[C@H]1C(=O)N[C@@H]1CC1=NS1 | 18 ± 1 | -49 ± 1 |
| CC1=CNC1(O)CC1=NS1 | 19 ± 1 | -18 ± 1 |
| CC1=C([O-])NC1CC1=[NH+]S1 | 25 ± 2 | +17 ± 2 |